[4+2] cycloaddition, calculated (electronic energies, gas phase; relative to separate molecules; machine-learned potential)

(barrier, reaction energy; kJ/mol)
C=CC(=C)OC.O=C1C=CC(=O)O1 → COC1=CC[C@@H]2C(=O)OC(=O)[C@@H]2C1: 68 ± 2, -177 ± 2
C=P.O=C1C=C(c2ccc(Cl)cc2)C(=O)O1 → O=C1OC2=CC1(c1ccc(Cl)cc1)CPO2: 161 ± 5, 94 ± 5
Nc1ccccc1.O=C1C=C([SiH3])C(=O)O1 → N[C@]12C=C[C@H](C=C1)[C@@]1([SiH3])C(=O)OC(=O)[C@@H]21: 89 ± 4, 14 ± 4
O=C1C=CC(=O)O1.c1ccoc1 → O=C1OC(=O)[C@H]2[C@@H]1[C@@H]1C=C[C@H]2O1: 62 ± 2, -62 ± 2
C=CC(=C)OC.NCC1=CC(=O)OC1=O → COC1=CCOC2(C1)OC(=O)C=C2CN: 107 ± 4, -70 ± 4
C=CO.O=C1C=C(C(=O)O)C(=O)O1 → O=C1OC(=O)[C@@H]2C1=C(O)OC[C@@H]2O: 124 ± 2, -82 ± 2